Lowest calculated barriers found (electronic energies, gas phase; products apart; closed-shell steps only; from a machine-learned potential, ±0.03 eV)

{"reactant": "C=CCOC(C)OC#CO", "reactions_ev": [{"product": "C=CCOC=C.O=C=CO", "barrier": 1.36, "reaction_energy": -0.27}, {"product": "C=CC.CC(=O)OC#CO", "barrier": 1.9, "reaction_energy": -0.39, "type": "loss of propene"}]}


{"reactant": "CC[C@@H]1N[C@@]2(N)C[C@@H]12", "reactions_ev": [{"product": "CCC1CCC(N)=N1", "barrier": 2.25, "reaction_energy": -2.0}]}


{"reactant": "CC(C)(C)P(Cl)CS", "reactions_ev": [{"product": "CC(C)(C)/P=C/S.Cl", "barrier": 2.64, "reaction_energy": 1.62, "type": "loss of hydrogen chloride"}, {"product": "CC(C)(C)/P=C\\S.Cl", "barrier": 2.76, "reaction_energy": 1.64, "type": "loss of hydrogen chloride"}, {"product": "CP(CS)C(C)(C)Cl", "barrier": 2.92, "reaction_energy": 0.64}, {"product": "CC(C)(C)CP(S)Cl", "barrier": 3.39, "reaction_energy": -0.55}]}


{"reactant": "N=C/C=C/C(N)(O)CCO", "reactions_ev": [{"product": "N.N=C/C=C/C(=O)CCO", "barrier": 1.71, "reaction_energy": 0.38, "type": "loss of ammonia"}, {"product": "N=C/C=C/C(=N)CCO.O", "barrier": 2.44, "reaction_energy": 0.32, "type": "loss of water"}, {"product": "N=CC[C@@H]1OCC[C@]1(N)O", "barrier": 2.52, "reaction_energy": -0.27}, {"product": "N=CC=C=C(N)CCO.O", "barrier": 2.81, "reaction_energy": 1.18, "type": "loss of water"}, {"product": "N=C[C@@H]1C[C@@](N)(O)CCO1", "barrier": 3.12, "reaction_energy": -0.49}, {"product": "C=CC=N.NC(=O)CCO", "barrier": 3.14, "reaction_energy": -0.13}, {"product": "CCO.N=C/C=C/C(N)=O", "barrier": 3.51, "reaction_energy": -0.05, "type": "loss of ethanol"}, {"product": "C=CC=N.N=C(O)CCO", "barrier": 3.76, "reaction_energy": 0.46}, {"product": "N/C=C/[C@@H]1N[C@]1(O)CCO", "barrier": 3.81, "reaction_energy": 0.62}]}